Computed reactions, easiest found (electronic energies, gas phase; reactants and products apart; closed-shell steps only)

{"reactant": "C#CCCN=N.FCC12C[PH]1=N2", "reactions_kcal_mol": [{"product": "C#CC/C=N/NC1(CF)CPN1", "barrier": 34.1, "reaction_energy": -25.7, "error": 0.8}]}

---

{"reactant": "CN[C@H](C)[C@H](C)N", "reactions_kcal_mol": [{"product": "C=CC(C)NC.N", "barrier": 69.9, "reaction_energy": 17.7, "error": 0.5, "type": "loss of ammonia"}, {"product": "C=CC(C)N.CN", "barrier": 71.3, "reaction_energy": 21.1, "error": 0.5, "type": "loss of methylamine"}, {"product": "CN[C-](C)C(C)[NH3+]", "barrier": 73.1, "reaction_energy": 68.6, "error": 0.5, "type": "[1,3] hydrogen shift"}, {"product": "C.CNC(C)C=N", "barrier": 86.7, "reaction_energy": 16.3, "error": 2.1, "type": "loss of methane"}, {"product": "CC=N.CCNC", "barrier": 99.2, "reaction_energy": 20.2, "error": 0.5}, {"product": "C/N=C(\\C)C(C)N.[H][H]", "barrier": 99.7, "reaction_energy": 26.9, "error": 0.5, "type": "loss of hydrogen"}, {"product": "CNC(N)C(C)C", "barrier": 113.4, "reaction_energy": -0.8, "error": 0.5}]}

---

{"reactant": "C=CC(F)(F)OC(C)C(=C)Br", "reactions_kcal_mol": [{"product": "CC1=C(Br)CC(C)C(F)(F)O1", "barrier": 53.5, "reaction_energy": -28.9, "error": 0.8}, {"product": "C=C(Br)C(C)=O.CC=C(F)F", "barrier": 54.5, "reaction_energy": 15.8, "error": 0.8}, {"product": "C/C=C(\\Br)CF.C=CC(=O)F", "barrier": 60.5, "reaction_energy": 4.7, "error": 0.8}, {"product": "C=CC(=C)Br.C=CC(O)(F)F", "barrier": 65.3, "reaction_energy": 13.4, "error": 0.8}, {"product": "C=C=C(F)OC(C)C(=C)Br.F", "barrier": 69.2, "reaction_energy": 43.4, "error": 0.8, "type": "loss of hydrogen fluoride"}, {"product": "C[C@H]1OC(F)(F)[C@@H]2CC[C@@]12Br", "barrier": 87.3, "reaction_energy": 8.6, "error": 0.9}]}

---

{"reactant": "N#CC1(C=N)CCCC1", "reactions_kcal_mol": [{"product": "C#N.N=C=C1CCCC1", "barrier": 52.2, "reaction_energy": 34.9, "error": 0.6, "type": "loss of hydrogen cyanide"}, {"product": "N#C[C@]12CC[C@H](C1)[C@@H]2N", "barrier": 69.6, "reaction_energy": 10.8, "error": 2.1}, {"product": "N#CC1CCCC1.[C-]#[NH+]", "barrier": 77.4, "reaction_energy": 23.7, "error": 0.6}, {"product": "C=N.N#CC1=CCCC1", "barrier": 78.9, "reaction_energy": 23.9, "error": 2.1}, {"product": "C=CCCC(=C=N)C=N", "barrier": 80.5, "reaction_energy": 36.8, "error": 0.6}, {"product": "C#N.N#CC1CCCC1", "barrier": 96.8, "reaction_energy": 8.4, "error": 0.7, "type": "loss of hydrogen cyanide"}]}

---

{"reactant": "C[C@H](Br)C#C[C@@](N)(Cl)CO", "reactions_kcal_mol": [{"product": "CC(Br)C#CC(=N)CO.Cl", "barrier": 26.6, "reaction_energy": 11.4, "error": 0.7, "type": "loss of hydrogen chloride"}, {"product": "Br.C=CC#CC(N)(Cl)CO", "barrier": 52.7, "reaction_energy": 18.7, "error": 0.7, "type": "loss of hydrogen bromide"}, {"product": "C=O.CC(Br)C=C=C(N)Cl", "barrier": 52.9, "reaction_energy": 21.1, "error": 0.7, "type": "loss of formaldehyde"}, {"product": "C[C@H](Br)[C@@H]1OCC(N)=C1Cl", "barrier": 75.4, "reaction_energy": -26.2, "error": 0.7}]}

---

{"reactant": "CC(=N)C(=N)F.O=NC1OC1=O", "reactions_kcal_mol": [{"product": "C/C(=N\\C(=O)C(O)N=O)C(=N)F", "barrier": 12.3, "reaction_energy": -38.4, "error": 0.8}, {"product": "CC(=N)/C(F)=N/C(N=O)C(=O)O", "barrier": 28.1, "reaction_energy": -43.6, "error": 0.8}, {"product": "CC(=N)C(=N)F.O=C1O/C1=N/O", "barrier": 31.0, "reaction_energy": -5.5, "error": 0.9}]}